Loss of water, calculated (gas phase, no zero-point energy; products apart, ions in contact; closed-shell steps only; machine-learned potential)

(barrier, reaction energy; kcal/mol)
- CCC(=C=NC(=O)Br)N(O)S → CCC(=C=NC(=O)Br)N=S.O: 42.3 ± 0.8, -17.4 ± 2.1
- OB(O)C[S-] → O.O=BC[S-]: 48.3 ± 0.3, 25.2 ± 0.3
- CBNC(C)(O)NCC → C=C(NBC)NCC.O: 49.1 ± 0.6, 15.4 ± 0.6
- C/C=C\N(O)C(=S)SC → C=C/C=N/C(=S)SC.O: 51.5 ± 2.1, -17.7 ± 0.6
- CCO[C@@H](N)[C@H](N)O → CCOC(N)C=N.O: 60.1 ± 0.6, 17.8 ± 0.6
- B[C@@](C)(O)[C@@H]1CN1C → BC(=C)C1CN1C.O: 65.0 ± 0.6, 11.1 ± 0.6
- C=C=C1C(C)=NCCC1O → C#CC1=CCCN=C1C.O: 65.3 ± 0.7, 13.7 ± 0.7
- C[C@@](N)(O)[C@](O)(C[SiH3])C(F)=S → CC(N)(O)/C(=C\[SiH3])C(F)=S.O: 66.2 ± 0.8, 12.2 ± 0.8
- C=C(C)SC(Br)CO → C=C(C)SC(=C)Br.O: 69.7 ± 0.6, 13.3 ± 0.6
- CCC(S)C(C)(C)O → CCC(S)=C(C)C.O: 71.1 ± 0.6, 13.8 ± 0.6
- CC[C@@H]1[C@](C)(O)C[C@@]1(O)F → CC[C@@H]1C(C)=C[C@@]1(O)F.O: 72.6 ± 0.7, 19.8 ± 0.7
- C[C@H](O)[C@H](C)N(C)F → C/C=C(\C)N(C)F.O: 75.5 ± 0.6, 13.7 ± 0.6
- C=C(O)[C@@H](C)[C@H](N)C(=C)C → C=C=C(C)C(N)C(=C)C.O: 88.6 ± 0.7, 29.7 ± 0.7